Calculated barriers (gas phase, electronic energies; relative to separate molecules; machine-learned potential)

Reactions of O=C=C=C(Br)OC1CCC1

| product | barrier (kcal/mol) |
|---|---|
| C1=CCC1.O=C=CC(=O)Br | 35.4 ± 0.7 |
| O=C=CC1(Br)OC12CCC2 | 85.0 ± 0.7 |

Reactions of C=C(CC)C(=C/C)/N=C\O

| product | barrier (kcal/mol) |
|---|---|
| C=C(CC)/C(CC)=N/C=O | 29.0 ± 0.7 |

Reactions of C[C@](F)(C#CF)[C@@]1(O)NC[SiH2]1

| product | barrier (kcal/mol) |
|---|---|
| CC(F)(C#CF)C(=O)[SiH2]CN | 38.5 ± 0.8 |
| CC(F)=C=CF.O=C1NC[SiH2]1 | 40.4 ± 0.8 |
| C[C@]1(F)/C(=C/F)[Si@@H]2CN[C@@]21O | 42.7 ± 0.8 |
| CC(F)(C#CF)C1=NC[SiH2]1.O | 54.4 ± 0.8 |

Reactions of C#CN(CCN=C=C)N=C

| product | barrier (kcal/mol) |
|---|---|
| C#N.C=C=NCCN=C=C | 31.9 ± 0.7 |
| C=NN1[C]C2C(=C)N2CC1 | 32.3 ± 0.8 |
| C#C/N=N\C.C=C=NC=C | 67.4 ± 0.7 |

Reactions of O=CSC1=NC1.OC1=CC1CF

| product | barrier (kcal/mol) |
|---|---|
| O=CS[C@H]1CN1[C@@H]1C(O)=C1CF | 25.8 ± 0.8 |
| O=CS[C@H]1CN1[C@H]1C(O)=C1CF | 26.7 ± 0.9 |
| OC1=C(CF)C1OCSC1=NC1 | 37.3 ± 0.9 |
| O=C=CCCF.O=CSC1=NC1 | 40.4 ± 0.8 |

Reactions of C=C(Cl)/N=C(\C)C(C)=N

| product | barrier (kcal/mol) |
|---|---|
| C=C(/N=C(\C)Cl)C(C)=N | 38.3 ± 0.6 |
| C=C=NC(=C)C(C)=N.Cl | 50.3 ± 0.6 |
| CC(=N)C1CCC(Cl)=N1 | 75.3 ± 2.1 |

Reactions of NC(=C=S)C1CO1

| product | barrier (kcal/mol) |
|---|---|
| NC1=CCOC1=S | 34.7 ± 0.6 |
| N/C(C=S)=C/C=O | 39.0 ± 0.5 |
| NC1=COCC1=S | 44.6 ± 0.5 |
| NC1=C=[S+]CC1[O-] | 49.1 ± 2.1 |
| N=C([C]S)C1CO1 | 49.9 ± 0.5 |
| N=C(C=S)C1CO1 | 59.0 ± 2.1 |
| CC(=O)C(N)=C=S | 61.8 ± 2.1 |

Reactions of CCO[C@](C)(C=S)[C@@H](C)Cl

| product | barrier (kcal/mol) |
|---|---|
| C/C(=C\S)C(C)Cl.CC=O | 39.0 ± 0.7 |
| C=CCl.CCO/C(C)=C\S | 46.8 ± 0.7 |
| C=CC(C)(C=S)OCC.Cl | 58.4 ± 0.7 |
| C[C@@H](Cl)[C@]1(C)OCC[C@@H]1S | 64.2 ± 0.7 |
| C=C(OCC)C(C)Cl.C=S | 65.9 ± 2.1 |
| C=C.C[C@@H](Cl)[C@](C)(O)C=S | 66.6 ± 0.7 |